Computed reactions, easiest found (gas phase, no zero-point energy; relative to separate molecules; machine-learned potential, ±0.8 kcal/mol)

**C1=CN=CC1.C=C(S)C(O)O**

| product | reaction energy (kcal/mol) | barrier (kcal/mol) |
|---|---|---|
| OC(O)C(=S)CC1CCC=N1 | -25.5 | 23.7 |
| OC(O)C(=S)CC1CC=NC1 | -22.8 | 25.4 |
| C=C(S)[C@@H](O)O[C@@H]1CC=CN1 | -11.4 | 35.2 |
| OC(O)=C(S)CC1CCC=N1 | -29.3 | 38.0 |